Hydrogen shift, calculated (gas phase, no zero-point energy; closed-shell steps only; ±0.6 kcal/mol)

barrier in kcal/mol
CN1CSC(F)=C1C#N → C[N+]1=CSC(F)[C-]1C#N: 58
ClC12CN1NCO2 → ClC12[CH-]N1[NH2+]CO2: 61
CC1=CCN[C@H](ON)[C@H](C)O1 → CC1=[C-]C[NH2+][C@H](ON)[C@H](C)O1: 86
C=C1CCN1C(F)F → C=C1[CH-]C[NH+]1C(F)F: 88
C[C@H]1C[C@H]2C[C@@H]1CN2 → C[C@H]1C[C@H]2[CH-][C@@H]1C[NH2+]2: 74
COC1=C(N)NCN1 → COC1=C(N)[NH2+]C[N-]1: 64